Substituent effects on [R]C=O with methyl vinyl ether (addition), calculated (gas phase, electronic energies; relative to separate molecules; lowest routes found; from a machine-learned potential, ±1.5 kJ/mol)

R = formyl: C=COC.O=CC=O → COCCC(=O)C=O

| R | barrier relative to R = H (kJ/mol) | reaction energy (kJ/mol) |
|---|---|---|
| methylsulfonyl | -41 | -120 |
| formyl | -21 | -114 |
| dimethylphosphino | -13 | -113 |
| H | 0 | -113 |
| fluoromethyl | 0 | -112 |
| methyl | +21 | -109 |
| oxiranyl | +22 | -114 |
(R = H: 184 kJ/mol)